Calculated start, saddle point and product (electronic energies, gas phase; ±1.4 kcal/mol)

CS[C@]12C[C@H]1C(C)=C2C → CSC1=C(C)C(C)=CC1 (ring opening)

21
reactant, positions in Å
C -2.01 -0.54 -2.49
S -0.33 -1.13 -2.17
C 0.10 -0.08 -0.83
C 0.54 1.36 -1.02
C 1.52 0.35 -0.50
C 1.18 0.02 0.95
C 1.94 0.26 2.20
C -0.08 -0.36 0.65
C -1.29 -0.74 1.42
H -1.99 0.51 -2.76
H -2.64 -0.69 -1.61
H -2.40 -1.13 -3.32
H 0.15 2.11 -0.34
H 0.67 1.67 -2.05
H 2.40 0.06 -1.05
H 2.20 1.31 2.30
H 1.35 -0.04 3.07
H 2.87 -0.31 2.21
H -2.08 0.01 1.27
H -1.68 -1.70 1.07
H -1.08 -0.82 2.48

21
transition state, 24.0 kcal/mol above the reactant
C -1.97 -0.10 -2.89
S -0.96 -1.11 -1.79
C -0.47 0.05 -0.62
C 0.28 1.33 -0.95
C 1.53 0.85 -0.27
C 1.12 0.17 1.01
C 1.95 0.14 2.24
C -0.09 -0.37 0.76
C -0.97 -1.23 1.61
H -1.40 0.75 -3.26
H -2.86 0.24 -2.38
H -2.25 -0.73 -3.74
H -0.17 2.20 -0.46
H 0.40 1.51 -2.01
H 2.28 0.36 -0.88
H 2.17 1.16 2.58
H 1.46 -0.39 3.05
H 2.91 -0.34 2.04
H -1.94 -0.76 1.74
H -1.14 -2.19 1.14
H -0.52 -1.39 2.59

21
product, -44.6 kcal/mol relative to the reactant
C -2.48 0.55 -2.39
S -1.73 -0.90 -1.62
C -0.46 -0.15 -0.69
C 0.36 1.02 -1.15
C 1.39 1.15 -0.07
C 1.19 0.21 0.87
C 1.98 -0.01 2.12
C 0.03 -0.62 0.48
C -0.46 -1.78 1.27
H -1.78 1.05 -3.05
H -2.86 1.24 -1.64
H -3.32 0.18 -2.98
H -0.23 1.94 -1.25
H 0.80 0.82 -2.13
H 2.15 1.92 -0.04
H 2.79 0.70 2.19
H 1.34 0.09 3.00
H 2.40 -1.02 2.14
H -1.42 -2.13 0.89
H 0.25 -2.62 1.23
H -0.58 -1.52 2.32

Bond lengths, start to saddle to product (Å; atoms in order): C3-C5 1.52, 2.18, 2.35